Calculated reactions (electronic energies, gas phase; relative to separate molecules; ±0.05 eV)

Reactions of C=COC.Cc1ccc(CC(=O)F)cc1
- COCCO/C(F)=C/c1ccc(C)cc1: barrier 2.16 eV  (addition)